Computed reactant, transition state and product (gas phase, electronic energies; machine-learned potential, ±0.02 eV)

CC1=N[C@@H]2[C@@H](F)[C@H]12 → CC1=C[C@H]2[C@H](F)N12 ([1,3] shift of a group)

Reactant (Å):
C -0.603 0.395 1.903
C -0.415 -0.158 0.543
N -0.211 -1.396 0.207
C -0.046 -0.985 -1.214
C 1.126 -0.072 -1.261
F 1.508 0.347 -2.494
C -0.226 0.467 -0.805
H -0.644 -0.417 2.626
H -1.522 0.977 1.959
H 0.223 1.062 2.155
H -0.433 -1.530 -2.057
H 1.955 -0.184 -0.574
H -0.702 1.293 -1.307

Transition state (Å), 1.22 eV above it:
C -0.577 0.343 1.935
C -0.484 -0.048 0.504
N -0.012 -1.245 0.033
C -0.103 -0.661 -1.343
C 1.300 -0.335 -1.389
F 2.082 -0.697 -2.393
C -0.710 0.563 -0.721
H -0.606 -0.549 2.556
H -1.474 0.932 2.116
H 0.285 0.940 2.231
H -0.523 -1.248 -2.150
H 1.778 0.250 -0.622
H -0.948 1.552 -1.080

Product (Å), at 0.18 eV:
C -0.424 0.354 1.852
C -0.460 0.034 0.410
N 0.263 -1.092 -0.203
C -0.181 -0.467 -1.522
C 1.231 -0.423 -1.070
F 2.113 -1.254 -1.657
C -0.947 0.547 -0.734
H -0.760 -0.500 2.441
H -1.061 1.208 2.068
H 0.594 0.588 2.166
H -0.492 -1.103 -2.335
H 1.685 0.504 -0.739
H -1.552 1.399 -0.995

Changing bonds at start, saddle and product (Å; atoms numbered as listed): C5-C7 1.52, 2.30, 2.41; N3-C5 2.39, 2.14, 1.46